Calculated start, saddle point and product (gas phase, no zero-point energy; from a machine-learned potential, ±0.03 eV)

C=CC(O)N(O)SC(=C)CC → C=CC(O)N([O-])/[S+]=C(\C)CC ([1,5] hydrogen shift)

Start (Å)
C -3.0 2.5 1.6
C -2.5 2.1 0.4
C -2.1 0.7 0.1
O -2.8 0.3 -1.1
N -0.7 0.6 -0.1
O -0.4 1.4 -1.3
S -0.2 -1.0 -0.4
C 1.4 -1.0 0.4
C 1.9 -0.0 1.0
C 2.1 -2.3 0.1
C 2.7 -2.4 -1.3
H -3.3 3.5 1.8
H -3.2 1.7 2.3
H -2.3 2.9 -0.3
H -2.4 0.1 0.9
H -2.6 0.8 -1.8
H 0.4 1.8 -1.0
H 1.4 0.9 1.2
H 2.9 -0.1 1.4
H 2.9 -2.4 0.8
H 1.4 -3.2 0.2
H 1.9 -2.3 -2.1
H 3.2 -3.3 -1.5
H 3.4 -1.5 -1.5

Saddle point (Å), 1.51 eV above the start
C -3.3 2.4 1.5
C -2.5 2.1 0.5
C -2.2 0.7 0.1
O -2.6 0.4 -1.2
N -0.7 0.5 0.2
O -0.1 1.2 -0.8
S -0.4 -1.2 0.2
C 1.3 -1.0 0.3
C 1.9 0.3 0.5
C 2.1 -2.3 -0.0
C 2.7 -2.2 -1.4
H -3.6 3.4 1.8
H -3.8 1.6 2.1
H -2.0 2.9 -0.1
H -2.7 0.0 0.8
H -2.0 0.8 -1.7
H 1.2 0.9 -0.3
H 1.4 0.8 1.3
H 3.0 0.3 0.4
H 2.9 -2.3 0.7
H 1.5 -3.1 0.1
H 1.9 -2.1 -2.2
H 3.2 -3.1 -1.7
H 3.3 -1.3 -1.5

Product (Å), +0.90 eV from the start
C -2.5 1.7 1.8
C -2.1 1.7 0.5
C -2.4 0.6 -0.4
O -3.1 1.1 -1.6
N -1.2 -0.1 -0.9
O -0.5 0.6 -1.6
S -0.5 -1.3 0.2
C 1.0 -0.9 0.5
C 1.4 0.6 0.5
C 2.1 -1.9 0.4
C 2.8 -2.0 -1.0
H -2.3 2.5 2.4
H -3.2 1.0 2.2
H -1.4 2.4 0.1
H -3.1 -0.2 0.0
H -2.4 1.5 -2.1
H 1.1 1.0 -0.5
H 0.9 1.1 1.2
H 2.5 0.7 0.6
H 2.8 -1.8 1.1
H 1.6 -2.9 0.6
H 2.0 -2.1 -1.8
H 3.5 -2.7 -1.1
H 3.2 -1.0 -1.2

Changing bonds at start, saddle and product (Å; atoms numbered as listed): O6-H17 0.96, 1.44, 2.00; C9-H17 3.14, 1.23, 1.10